Easiest reactions found, calculated (electronic energies, gas phase; products apart; closed-shell steps only; from a machine-learned potential, ±3 kJ/mol)

Reactions of COC/C(C)=C/[Si](C)(C)C
1. C=C(C)C[Si](C)(C)C.C=O; barrier 204 kJ/mol   reaction energy 34 kJ/mol
2. C=C(C)COC.C=[Si](C)C; barrier 425 kJ/mol   reaction energy 222 kJ/mol
3. C.COCC(C)=C=[Si](C)C; barrier 428 kJ/mol   reaction energy 237 kJ/mol


Reactions of C/C(=C\CC(=O)O)C(F)(F)F
1. C=CC(C)C(F)(F)F.O=C=O; barrier 198 kJ/mol   reaction energy -23 kJ/mol
2. C=C(C1CC1(O)O)C(F)(F)F; barrier 244 kJ/mol   reaction energy 153 kJ/mol
3. C/C(=C\C=C(O)O)C(F)(F)F; barrier 296 kJ/mol   reaction energy 78 kJ/mol
4. C=CC(=C)C(F)(F)F.O=CO; barrier 298 kJ/mol   reaction energy 123 kJ/mol
5. CC(/C=C/C(=O)O)=C(F)F.F; barrier 345 kJ/mol   reaction energy 94 kJ/mol


Reactions of C/C(=C\O)N(C)C
1. CN(C)C1(C)CO1; barrier 267 kJ/mol   reaction energy 39 kJ/mol
2. C=C(C=O)N(C)C.[H][H]; barrier 269 kJ/mol   reaction energy 93 kJ/mol
3. CC(C=O)N(C)C; barrier 280 kJ/mol   reaction energy -28 kJ/mol
4. [CH2-]/C(=C\O)[NH+](C)C; barrier 298 kJ/mol   reaction energy 253 kJ/mol